Easiest reactions found, calculated (gas phase, electronic energies; reactants and products apart; closed-shell steps only; ±0.8 kcal/mol)

**CC1CSCN1.CO/C=C/F**

| product | barrier (kcal/mol) | reaction energy (kcal/mol) |
|---|---|---|
| CO[C@@H](CF)[C@@]1(C)CSCN1 | 94 | -27 |
| CO.C[C@@H]1CS[C@@H](/C=C/F)N1 | 97 | -10 |